Calculated relative energies of isomers, kcal/mol (gas phase, electronic energies; best shapes found; from a machine-learned potential, ±0.6 kcal/mol)

NB1NC(CBr)O[SiH2]1  0.0
NB([SiH3])NC(=O)CBr  16.1
NB([SiH3])/N=C(/O)CBr  35.3
NB([SiH3])N/C(O)=C\Br  39.8
NB([SiH3])[NH2+]/C([O-])=C\Br  65.2

C[C@@H](C=S)[C@H](O)CN  0.0
C[C@@H]1[C@H](O)C[NH2+][C@H]1[S-]  7.5
C[C@H]1[C@@H](S)O[C@@H]1CN  9.1

FC1(Cl)CCNC(Cl)=N1  0.0
N=C(Cl)/N=C(\F)CCCl  13.4
N=C(Cl)N1CCC1(F)Cl  21.8
N/C(Cl)=N\C/C=C(/F)Cl  24.9
N/C(Cl)=N\C/C=C(\F)Cl  25.0

CCC(=N)CCF  0.0
CC/C(N)=C/CF  1.7
CC/C(N)=C\CF  3.3
NC1(CCF)CC1  15.0

O=CN1CCC[Si](P)(CS)C1  0.0
S[C@@H]1COP[Si@]12CCCNC2  10.5
O=C[C@@H](S)[Si@]1(P)CCCNC1  15.6
O/C=C(/S)[Si]1(P)CCCNC1  21.3

CO[C@@]1(C)CC[Si@@H](N)S1  0.0
COC1(C)CC[SiH2]NS1  35.2
CO/C(C)=C\C[SiH2]NS  55.1
CCC(C)(OC)SN=[SiH2]  78.7